Lowest calculated barriers found (gas phase, no zero-point energy; closed-shell steps only; ±4 kJ/mol)

{"reactant": "Nc1ccc(-c2cnc[nH]2)cc1", "reactions_kj_mol": [{"product": "NC1=C[C@@H]2[C@H](C=C1)[C@]21C=NC=N1", "reaction_energy": 210, "barrier": 331}]}